Easiest reactions found, calculated (gas phase, electronic energies; products apart; ±0.03 eV)

reaction, barrier, reaction energy (eV)
C=COC(C=C)S(C)(=O)=O -> CS(=O)(=O)/C=C\CCC=O | 1.27 | -0.83
C=COC(C=C)S(C)(=O)=O -> CS(=O)(=O)/C=C/CCC=O | 1.40 | -0.89
C=COC(C=C)S(C)(=O)=O -> C/C=C/S(C)(=O)=O.C=C=O | 2.18 | 0.00
C=COC(C=C)S(C)(=O)=O -> C=C=CS(C)(=O)=O.CC=O | 2.40 | 0.68
C=COC(C=C)S(C)(=O)=O -> C=CC1OC(C)OS1(=C)=O | 2.89 | 1.26
C=COC(C=C)S(C)(=O)=O -> C=CC1OCCOS1(=C)=O | 3.44 | 1.70
C=COC(C=C)CC#N -> N#CC/C=C/CCC=O | 1.29 | -0.74
C=COC(C=C)CC#N -> N#CC/C=C\CCC=O | 1.56 | -0.68
C=COC(C=C)CC#N -> C=C=NC/C=C\OC=C | 2.23 | 1.31
C=COC(C=C)CC#N -> C=C=NC/C=C/OC=C | 2.25 | 1.34
C=COC(C=C)CC#N -> C=C[C-](CC#N)/[O+]=C\C | 2.41 | 1.75
C=COC(C=C)CC#N -> C=C=CCC#N.CC=O | 2.57 | 0.79
C=COC(C=C)CC#N -> C=CC1C=C=NCCO1 | 2.93 | 1.43
C=COC(C=C)CC#N -> N#CCC1=CCCCO1 | 2.94 | -1.09
C=COC(C=C)CC#N -> C=COC(C=C)C=C=N | 4.03 | 1.16
COC/N=C1/CO1 -> C=O.[C-]#[N+]COC | 1.16 | 0.25
COC/N=C1/CO1 -> C=NC1CO1.C=O | 2.13 | 0.40